Partners for FC(F)(F)C1CN1: lowest calculated barriers found (gas phase, electronic energies; reactants and products apart; closed-shell steps only; machine-learned potential, ±0.8 kcal/mol)

| partner | products | barrier (kcal/mol) | reaction energy (kcal/mol) |
|---|---|---|---|
| methylborane | CB[C@@H]1N[C@H]1C(F)(F)F.[H][H] | 22.0 | -2.5 |
| formic acid | OC(O)N1CC1C(F)(F)F | 40.8 | -1.4 |
| methylenetrimethylphosphorane | CP(C)(C)(C)N1CC1C(F)(F)F | 7.5 | -8.4 |
| N,N-dimethylvinylamine | C[C@@H](N(C)C)N1C[C@H]1C(F)(F)F | 41.4 | -19.5 |
| boron trifluoride | C=[NH+]C([B-](F)(F)F)C(F)(F)F | 48.9 | +0.8 |
| nitrone | CN1CNC(C(F)(F)F)CO1 | 51.1 | -39.7 |
| 1-methoxybutadiene | C/C=C\[C@@H](OC)[C@@]1(C(F)(F)F)CN1 | 58.6 | -18.4 |